Lowest calculated barriers found (electronic energies, gas phase; reactants and products apart; closed-shell steps only; from a machine-learned potential)

reaction, reaction energy, barrier (eV)
CS(=O)CN=C=S >> C=NC(=S)OSC  0.50 ± 0.02  1.18 ± 0.02
CS(=O)CN=C=S >> C[S+](O)/C=N\[C-]=S  0.99 ± 0.02  1.98 ± 0.02
CS(=O)CN=C=S >> [CH2-][S+](O)CN=C=S  1.21 ± 0.02  2.24 ± 0.02
CS(=O)CN=C=S >> C=NC=S.C=S=O  1.53 ± 0.02  2.44 ± 0.02
CS(=O)CN=C=S >> [CH2-][S+]1CN=C(S)O1  0.80 ± 0.02  2.62 ± 0.02
CS(=O)CN=C=S >> [CH2-][S+]1CNC(=S)O1  0.70 ± 0.02  2.73 ± 0.03
CS(=O)CN=C=S >> CS(=O)CSC#N  0.19 ± 0.02  3.04 ± 0.09
FC(F)(F)OCN=C=S >> C=NC(=S)OC(F)(F)F  0.67 ± 0.03  2.44 ± 0.03
FC(F)(F)OCN=C=S >> C=NC(F)=S.O=C(F)F  1.05 ± 0.03  2.59 ± 0.03
FC(F)(F)OCN=C=S >> N#CSCOC(F)(F)F  0.32 ± 0.03  2.59 ± 0.03
FC(F)(F)OCN=C=S >> FC(F)(F)OCC1=NS1  1.68 ± 0.03  3.18 ± 0.09
FC(F)(F)OCN=C=S >> FC(F)(F)O/C=N/C=S  0.56 ± 0.03  3.24 ± 0.03
FC(F)(F)OCN=C=S >> FC(F)(F)OC1N=C1S  1.44 ± 0.03  3.87 ± 0.03
S=C=NCc1ccco1 >> C=C1OC=CC1SC#N  0.79 ± 0.03  1.35 ± 0.03
S=C=NCc1ccco1 >> S=C1N=C[C@H]2OC=C[C@@H]12  0.62 ± 0.03  3.59 ± 0.03
S=C=NCc1ccco1 >> S=C1N=C[C@H]2OC=C[C@H]12  1.81 ± 0.03  3.65 ± 0.03
S=C=NCc1ccco1 >> O/C=C\C=C=CN=C=S  1.53 ± 0.03  3.70 ± 0.03
S=C=NCc1ccco1 >> S=C1NC=C2OC=CC12  0.83 ± 0.03  3.98 ± 0.03
CC(C)CN=C=S >> C=C(C)C.N#CS  1.23 ± 0.02  2.15 ± 0.02
CC(C)CN=C=S >> CC(C)CSC#N  0.18 ± 0.02  2.99 ± 0.02
CC(C)CN=C=S >> C=C(C)C.N=C=S  0.87 ± 0.02  3.00 ± 0.02
CC(C)CN=C=S >> C=CC.C=NC=S  2.11 ± 0.02  3.19 ± 0.02
CC(C)CN=C=S >> CC1CN=C(S)C1  0.08 ± 0.02  3.31 ± 0.02
CC#CCN=C=S >> C=C=C(C)SC#N  0.12 ± 0.02  1.27 ± 0.02
CC#CCN=C=S >> CC1=C(SC#N)C1  0.86 ± 0.02  2.65 ± 0.02
CC#CCN=C=S >> C=C=C=C.N#CS  1.61 ± 0.02  2.65 ± 0.09
CC#CCN=C=S >> C=C=C=C.N=C=S  1.24 ± 0.02  3.05 ± 0.02
CC#CCN=C=S >> CC1=CC1N=C=S  0.53 ± 0.02  3.29 ± 0.02
CC#CCN=C=S >> CC1=C2CN=C2S1  2.33 ± 0.02  3.34 ± 0.02
S=C=NCOc1ccccc1 >> C=NC(=S)C1C=CC=CC1=O  1.21 ± 0.03  2.08 ± 0.03
S=C=NCOc1ccccc1 >> S=C1N=CO[C@H]2C=CC=C[C@H]12  0.96 ± 0.03  3.59 ± 0.03
S=C=NCOc1ccccc1 >> S=C1[C@H]2C=C[C@@H]3C(=C2)OCN13  2.95 ± 0.03  3.67 ± 0.03
S=C=NCOc1ccccc1 >> S=C=NCOC1=CC=C=CC1  3.27 ± 0.03  4.90 ± 0.04
O=C(O)CCN=C=S >> C=CC(=O)O.N#CS  1.23 ± 0.02  2.10 ± 0.03
O=C(O)CCN=C=S >> C=CC(=O)O.N=C=S  0.86 ± 0.02  3.10 ± 0.03
O=C(O)CCN=C=S >> CCN=C=S.O=C=O  -0.28 ± 0.02  3.47 ± 0.02
O=C(O)CCN=C=S >> OC1CC=NC(=S)O1  1.20 ± 0.03  3.69 ± 0.03
O=C(O)CCN=C=S >> OC1(O)CC1N=C=S  1.66 ± 0.02  3.86 ± 0.02
C=CC=C.CC#CCN=C=S >> CC1=C(CN=C=S)CC=CC1  -2.57 ± 0.03  1.05 ± 0.03
C=CC=C.CC#CCN=C=S >> CC#CCN1CC=CCC1=S  -1.36 ± 0.03  1.37 ± 0.03